Computed reactant, transition state and product (gas phase, electronic energies; machine-learned potential, ±0.7 kcal/mol)

NCP12=NC1=CC2 → [C-]1=NP2C[NH2+]C1C2 ([2,3] sigmatropic shift)

14
reactant, positions in Å
N -1.3 -0.2 1.0
C -0.8 1.2 0.7
P 0.8 1.2 -0.2
C 0.5 -0.1 -1.5
C 1.2 -1.3 -0.8
C 1.7 -0.7 0.2
N 1.9 0.3 0.9
H -0.6 -0.7 1.5
H -2.2 -0.1 1.5
H -1.5 1.7 0.1
H -0.7 1.8 1.6
H -0.6 -0.3 -1.6
H 0.9 0.1 -2.5
H 1.0 -2.4 -1.0

14
transition state, 17.9 kcal/mol above the reactant
N -0.8 -0.4 0.9
C -0.7 1.1 0.8
P 0.8 1.5 -0.3
C 0.4 0.1 -1.5
C 0.6 -1.0 -0.5
C 1.7 -0.8 0.4
N 2.0 0.5 0.6
H -0.4 -0.7 1.7
H -1.8 -0.8 0.8
H -1.6 1.4 0.2
H -0.7 1.6 1.7
H -0.6 0.1 -1.9
H 1.2 0.1 -2.2
H 0.2 -2.0 -0.6

14
product, -0.1 kcal/mol relative to the reactant
N -0.6 -0.5 0.7
C -0.7 1.0 0.7
P 0.8 1.6 -0.3
C 0.3 0.2 -1.4
C 0.4 -0.9 -0.3
C 1.6 -0.7 0.6
N 1.9 0.6 0.6
H -0.3 -0.9 1.6
H -1.6 -0.9 0.6
H -1.6 1.3 0.3
H -0.6 1.4 1.8
H -0.7 0.3 -1.9
H 1.1 -0.0 -2.2
H 0.2 -1.9 -0.6

Changing bonds at start, saddle and product (Å; atoms numbered as listed): P3–C6 2.17, 2.55, 2.58; N1–C5 3.27, 2.11, 1.53


CC1=CCSC1C → C=C/C(C)=C(/C)S

17
reactant, positions in Å
C -0.0 -1.3 1.5
C 0.2 -0.1 0.5
C 1.4 0.4 0.3
C 1.5 1.5 -0.6
S -0.2 1.8 -1.2
C -0.9 0.5 -0.2
C -1.7 -0.5 -1.0
H 0.9 -1.6 2.0
H -0.8 -1.0 2.2
H -0.4 -2.1 0.9
H 2.3 0.0 0.8
H 2.2 1.3 -1.5
H 1.9 2.4 -0.1
H -1.6 1.0 0.5
H -2.2 -1.2 -0.4
H -2.5 0.0 -1.6
H -1.0 -1.0 -1.7

17
transition state, 64.5 kcal/mol above the reactant
C 0.0 -1.6 0.8
C 0.3 -0.2 0.2
C 1.6 0.4 0.4
C 2.2 1.5 -0.1
S -0.7 2.0 -1.4
C -0.8 0.5 -0.4
C -2.1 -0.3 -0.6
H 0.9 -2.0 1.2
H -0.7 -1.5 1.6
H -0.3 -2.2 0.0
H 2.2 -0.2 1.1
H 3.2 1.7 0.2
H 1.7 2.1 -0.8
H -1.0 1.4 0.3
H -2.4 -0.8 0.3
H -2.9 0.4 -0.9
H -2.0 -1.0 -1.5

17
product, 21.2 kcal/mol relative to the reactant
C 0.1 -1.7 0.6
C 0.2 -0.2 0.3
C 1.3 0.5 0.8
C 2.1 1.4 0.1
S -1.2 2.1 -0.7
C -0.9 0.4 -0.3
C -2.1 -0.5 -0.8
H 1.2 -2.0 0.8
H -0.5 -1.9 1.5
H -0.3 -2.3 -0.2
H 1.7 0.3 1.8
H 3.0 1.8 0.5
H 1.8 1.6 -1.0
H -0.1 2.5 -0.1
H -2.5 -1.0 0.1
H -2.9 0.2 -1.2
H -1.8 -1.2 -1.6

Changing bonds at start, saddle and product (Å; atoms numbered as listed): C4–S5 1.82, 3.19, 3.40; C6–H14 1.09, 1.17, 2.36; S5–H14 2.41, 1.79, 1.34


CC[C@]1(C)CCC[C@@H]1C(=O)F → C/C=C(/C)CCC/C=C(\O)F

26
reactant, positions in Å
C 1.4 -1.6 0.4
C -0.1 -1.5 0.0
C -0.6 -0.1 -0.4
C -2.1 -0.3 -0.9
C 0.3 0.5 -1.6
C 1.4 1.3 -0.9
C 0.9 1.6 0.5
C -0.5 1.0 0.7
C -0.8 0.5 2.0
O -0.1 0.2 2.9
F -2.1 0.2 2.2
H 2.0 -1.4 -0.4
H 1.6 -2.7 0.7
H 1.6 -1.0 1.2
H -0.3 -2.2 -0.8
H -0.7 -1.8 0.9
H -2.5 0.6 -1.2
H -2.7 -0.7 -0.1
H -2.1 -1.0 -1.8
H -0.4 1.1 -2.2
H 0.6 -0.3 -2.2
H 2.3 0.7 -0.9
H 1.6 2.2 -1.5
H 1.6 1.2 1.3
H 0.8 2.7 0.7
H -1.3 1.7 0.4

26
transition state, 61.4 kcal/mol above the reactant
C 1.6 -1.7 0.1
C 0.1 -1.5 0.1
C -0.5 -0.5 -0.6
C -1.9 -0.6 -1.0
C 0.3 0.5 -1.5
C 1.3 1.4 -0.7
C 0.8 1.6 0.7
C -0.7 1.4 0.8
C -1.2 0.6 1.8
O -0.6 -0.3 2.3
F -2.6 0.6 1.9
H 1.9 -1.9 -0.9
H 1.8 -2.6 0.7
H 2.1 -0.9 0.6
H -0.5 -2.4 0.2
H -0.2 -1.0 1.4
H -2.4 0.3 -1.2
H -2.5 -1.1 -0.2
H -2.0 -1.2 -1.9
H -0.4 1.1 -2.0
H 0.9 -0.1 -2.2
H 2.3 0.9 -0.7
H 1.4 2.3 -1.3
H 1.3 1.0 1.4
H 1.1 2.7 1.0
H -1.4 2.1 0.3

26
product, 37.5 kcal/mol relative to the reactant
C 2.0 -1.6 0.2
C 0.5 -1.7 0.1
C -0.3 -1.0 -0.7
C -1.8 -1.3 -0.8
C 0.2 0.2 -1.5
C 1.1 1.2 -0.9
C 0.7 1.6 0.6
C -0.7 2.1 0.7
C -1.6 1.4 1.4
O -1.5 0.2 2.0
F -2.9 1.8 1.6
H 2.4 -1.2 -0.7
H 2.4 -2.6 0.4
H 2.3 -1.0 1.1
H 0.0 -2.6 0.7
H -0.8 -0.3 1.6
H -2.4 -0.5 -0.5
H -2.0 -2.2 -0.2
H -2.0 -1.6 -1.8
H -0.7 0.7 -1.9
H 0.7 -0.2 -2.4
H 2.1 0.9 -0.8
H 1.1 2.1 -1.5
H 0.9 0.8 1.2
H 1.3 2.5 0.9
H -1.1 3.0 0.3

Bond lengths, start to saddle to product (Å; atoms in order): C2–H16 1.09, 1.35, 2.43; C3–C8 1.56, 2.41, 3.38; O10–H16 3.00, 1.24, 0.97